Reactions found by calculation (gas phase, no zero-point energy; relative to separate molecules; products apart, ions in contact; closed-shell steps only)

reactant: C=[C:1]=C[NH:2]C(C)(C)OC
product: C=[CH:1]/C=[N:2]/C(C)(C)OC
bonds: broken N2–H3; formed C1–H3
reaction energy: -85 ± 3 kJ/mol
barrier: 218 ± 3 kJ/mol

reactant: C=[C:1]=C[NH:2][C:3](C)(OC)[CH3:4]
product: C=[CH:1]C=[NH:2].CO[C:3](C)=[CH2:4]
bonds: broken N2–C3, C4–H5; formed C1–H5
reaction energy: 2 ± 3 kJ/mol
barrier: 223 ± 3 kJ/mol

reactant: C=C=C[NH:1][C:2](C)(C)[O:3]C
product: C=C=C[N:1]=[C:2](C)C.C[OH:3]
bonds: broken N1–H4, C2–O3; formed O3–H4
reaction energy: 59 ± 3 kJ/mol
barrier: 245 ± 3 kJ/mol

reactant: C=C=C[NH:1][C:2](C)(OC)[CH3:3]
product: C=C=C/[N:1]=[C:2](\C)OC.[CH4:3]
bonds: broken N1–H4, C2–C3; formed C3–H4
reaction energy: 24 ± 3 kJ/mol
barrier: 392 ± 3 kJ/mol

* * *

reactant: C=[C:1](C)[C:2](C)(C)[NH:3]S
product: C=[CH:1]C.C[C:2](C)=[N:3]S
bonds: broken C1–C2, N3–H4; formed C1–H4
reaction energy: 55 ± 2 kJ/mol
barrier: 409 ± 2 kJ/mol

reactant: C=C(C)[C:1](C)([CH3:2])[NH:3]S
product: C=C(C)/[C:1](C)=[N:3]/S.[CH4:2]
bonds: broken C1–C2, N3–H4; formed C2–H4
reaction energy: 27 ± 2 kJ/mol
barrier: 409 ± 2 kJ/mol

* * *

reactant: CC(=O)/[CH:1]=C/C(C)=[O+]\C[O:2]C
product: CC(=O)[CH:1]1C=C(C)OC[O+:2]1C
bonds: formed C1–O2
reaction energy: 22 ± 2 kJ/mol
barrier: 86 ± 2 kJ/mol

reactant: CC(=O)/C=C/[C:1](C)=[O+]\[CH2:2][O:3][CH3:4]
product: CC(=O)/C=C/[CH:1](C)[O+]=[CH2:2].[O:3]=[CH2:4]
bonds: broken C2–O3, C4–H5; formed C1–H5
reaction energy: 104 ± 2 kJ/mol
barrier: 149 ± 2 kJ/mol

* * *

reactant: N(c1o[nH]o[nH][n:2]1)=[O:1].N=C=NS[CH3:3]
product: N=C=NS[CH2:3][O:1]/N=c1/o[nH]o[nH][nH:2]1
bonds: broken C3–H4; formed O1–C3, N2–H4
reaction energy: -84 ± 4 kJ/mol
barrier: 171 ± 4 kJ/mol

* * *

reactant: C1=N[CH2:1][PH:2]1
product: C(N=[CH2:1])=[PH:2]
bonds: broken C1–P2
reaction energy: 4 ± 1 kJ/mol
barrier: 94 ± 1 kJ/mol

reactant: [CH:1]1=[N:2][CH2:3][PH:4]1
product: [CH2:3]=[PH:4].[CH:1]#[N:2]
bonds: broken C1–P4, N2–C3
reaction energy: 26 ± 1 kJ/mol
barrier: 214 ± 8 kJ/mol

reactant: C1=[N:1]C[PH:2]1
product: C1=[P:2]C[NH:1]1
bonds: broken P2–H3; formed N1–H3
reaction energy: -10 ± 1 kJ/mol
barrier: 245 ± 1 kJ/mol

reactant: C1=N[CH2:1][PH:2]1
product: C1=N[CH:1]=[P:2]1.[H:3][H:4]
bonds: broken C1–H3, P2–H4; formed H3–H4
reaction energy: 240 ± 1 kJ/mol
barrier: 307 ± 1 kJ/mol

* * *

reactant: C[CH2:1][P:2](C)[NH:3]C
product: C/[CH:1]=[P:2]\C.C[NH2:3]
bonds: broken C1–H4, P2–N3; formed N3–H4
reaction energy: 133 ± 2 kJ/mol
barrier: 261 ± 2 kJ/mol

reactant: CC[P:1]([CH3:2])[NH:3]C
product: CC/[P:1]=[N:3]/C.[CH4:2]
bonds: broken P1–C2, N3–H4; formed C2–H4
reaction energy: 102 ± 2 kJ/mol
barrier: 360 ± 2 kJ/mol

reactant: CN[P:2]([CH2:1]C)[CH3:3]
product: CN/[P:2]=[CH:1]\C.[CH4:3]
bonds: broken C1–H4, P2–C3; formed C3–H4
reaction energy: 89 ± 2 kJ/mol
barrier: 380 ± 2 kJ/mol

reactant: CN[P:2]([CH2:1]C)[CH3:3]
product: CN/[P:2]=[CH:1]/C.[CH4:3]
bonds: broken C1–H4, P2–C3; formed C3–H4
reaction energy: 85 ± 2 kJ/mol
barrier: 383 ± 2 kJ/mol

reactant: CCP(C)[NH:1][CH3:2]
product: CCP(C)[N:1]=[CH2:2].[H:3][H:4]
bonds: broken N1–H3, C2–H4; formed H3–H4
reaction energy: 139 ± 2 kJ/mol
barrier: 441 ± 2 kJ/mol